Easiest reactions found, calculated (gas phase, no zero-point energy; reactants and products apart; closed-shell steps only; machine-learned potential)

Start: C#CC1=NCCC1=O
  C#CC1=NCC=C1O   activation energy 321 ± 2 kJ/mol; energy change 24 ± 2 kJ/mol  ([1,3] hydrogen shift)
  C#C/C=N/CC=C=O   activation energy 335 ± 2 kJ/mol; energy change 113 ± 2 kJ/mol
  C=C=C1N=CCC1=O   activation energy 360 ± 2 kJ/mol; energy change -11 ± 2 kJ/mol  ([1,5] hydrogen shift)
  C#C/C(C=O)=N/C=C   activation energy 386 ± 2 kJ/mol; energy change 115 ± 2 kJ/mol
  C#CC(=C=O)/N=C\C   activation energy 394 ± 2 kJ/mol; energy change 112 ± 2 kJ/mol
  C#CC1=C(O)CC=N1   activation energy 412 ± 2 kJ/mol; energy change 25 ± 2 kJ/mol  ([1,5] hydrogen shift)
  C#CC1=[NH+]CC=C1[O-]   activation energy 413 ± 9 kJ/mol; energy change 115 ± 2 kJ/mol  (hydrogen shift)

Start: C=C(NF)OC.N=CS/N=C/F
  CO/C(CC(F)NSC=N)=N\F   activation energy 70 ± 4 kJ/mol; energy change -146 ± 4 kJ/mol  (addition)
  CO/C(CC(F)NSC=N)=N/F   activation energy 89 ± 4 kJ/mol; energy change -154 ± 4 kJ/mol  (addition)
  CO/C(CN(CF)SC=N)=N\F   activation energy 162 ± 4 kJ/mol; energy change -101 ± 4 kJ/mol  (addition)

Start: S=C1[C@H]2N[Si@@H]12
  [S-]C1=[Si]=[NH+]C1   activation energy 78 ± 2 kJ/mol; energy change -120 ± 2 kJ/mol

Start: C[C@@]1(N)CCO[C@]1(C)[SiH3]
  C=C([SiH3])C(C)(N)CCO   activation energy 262 ± 3 kJ/mol; energy change 39 ± 3 kJ/mol
  CC1=CCOC1(C)[SiH3].N   activation energy 293 ± 3 kJ/mol; energy change 57 ± 3 kJ/mol  (loss of ammonia)
  C=C1CCOC1(C)[SiH3].N   activation energy 311 ± 3 kJ/mol; energy change 68 ± 3 kJ/mol  (loss of ammonia)
  C[C@@H]([SiH3])[C@](C)(N)CC=O   activation energy 342 ± 9 kJ/mol; energy change 5 ± 3 kJ/mol
  CCOC(C)([SiH3])C(C)=N   activation energy 393 ± 3 kJ/mol; energy change 42 ± 3 kJ/mol
  CC(=N)CCOC(C)[SiH3]   activation energy 409 ± 3 kJ/mol; energy change 60 ± 3 kJ/mol

Start: FC[C@H]1C[C@@H]1Cl
  C=CC(Cl)CF   activation energy 233 ± 9 kJ/mol; energy change -30 ± 2 kJ/mol
  C/C(=C/Cl)CF   activation energy 300 ± 9 kJ/mol; energy change -37 ± 2 kJ/mol
  C=C(Cl)CCF   activation energy 305 ± 9 kJ/mol; energy change -39 ± 2 kJ/mol
  C=C1CC1Cl.F   activation energy 306 ± 2 kJ/mol; energy change 98 ± 2 kJ/mol  (loss of hydrogen fluoride)
  C=CCC(F)Cl   activation energy 309 ± 2 kJ/mol; energy change -40 ± 2 kJ/mol
  Cl.FCC1C=C1   activation energy 333 ± 2 kJ/mol; energy change 177 ± 2 kJ/mol  (loss of hydrogen chloride)

Start: CC([SiH3])([SiH2]C(=O)F)C(=N)O
  CC([SiH3])([SiH2]F)C(=N)O.[C-]#[O+]   activation energy 69 ± 3 kJ/mol; energy change -130 ± 3 kJ/mol  (loss of carbon monoxide)
  CC([SiH3])([SiH2]C(=O)F)C(N)=O   activation energy 138 ± 3 kJ/mol; energy change -56 ± 3 kJ/mol  ([1,3] hydrogen shift)
  CC1([SiH3])[SiH2]C(=O)OC1=N.F   activation energy 157 ± 3 kJ/mol; energy change 42 ± 3 kJ/mol  (loss of hydrogen fluoride)
  C[C@]1([SiH3])[SiH2][C@](O)(F)NC1=O   activation energy 196 ± 3 kJ/mol; energy change -24 ± 3 kJ/mol
  C[C@]1([SiH3])[SiH2][C@@](O)(F)OC1=N   activation energy 222 ± 3 kJ/mol; energy change 41 ± 3 kJ/mol